Calculated relative energies of isomers, kJ/mol (electronic energies, gas phase; best shapes found; from a machine-learned potential, ±3 kJ/mol)

isomer,energy
C=C[C@@]1(NC)CC[C@H]1C,0
C=CC(C=C)(CC)NC,4
CC[C@@]1(NC)C=C[C@@H]1C,22